Isomers by computed energy, kJ/mol (gas phase, no zero-point energy; best shapes found; machine-learned potential, ±1.6 kJ/mol)

isomer,energy
O=C(O)/C=C(O)/C=C\O,0
O=C/C=C(/O)CC(=O)O,26
C=C(O)/C=C\OC(=O)O,72
O[C@@]12C[C@@](O)(C=CO1)O2,152